Calculated barriers (gas phase, electronic energies; machine-learned potential, ±2 kJ/mol)

CC(C)(Cl)CBO
* C=C(C)C.OBCl, barrier 101 kJ/mol
* CC(C)=CBO.Cl, barrier 196 kJ/mol